Calculated relative energies of isomers, kJ/mol (gas phase, electronic energies; best shapes found; machine-learned potential, ±3 kJ/mol)

| isomer | energy |
|---|---|
| C[Si@H]1CO[C@@]2(C1)OC2=S | 0 |
| C[Si]12COC(=CS1)OC2 | 37 |
| C[SiH]1COC(=C=S)OC1 | 98 |

---

| isomer | energy |
|---|---|
| C=C=C1C(=N)OC(=O)C1=O | 0 |
| O=c1oncc2ccoc12 | 5 |
| C=C=C1C=NOC(=O)C1=O | 163 |